Computed reactions, easiest found (gas phase, no zero-point energy; products apart)

reactant: N/C(F)=C1/CC1=C=CO
product: N=C(F)C1=C(/C=C\O)C1
barrier: 28 ± 1 kcal/mol
reaction energy: -24 ± 1 kcal/mol

reactant: CPC1=C(C)CC1
product: C=C(C)C(=C)PC
barrier: 37 ± 1 kcal/mol
reaction energy: -5 ± 1 kcal/mol

reactant: CPC1=C(C)CC1
product: C/P=C1/CCC1C
barrier: 59 ± 1 kcal/mol
reaction energy: 1 ± 1 kcal/mol

reactant: CPC1=C(C)CC1
product: C=C.CC#CPC
barrier: 80 ± 2 kcal/mol
reaction energy: 30 ± 1 kcal/mol

reactant: CCO/C(S)=C/ON
product: CCO.NOC=C=S
barrier: 40 ± 1 kcal/mol
reaction energy: 25 ± 1 kcal/mol

reactant: CCO/C(S)=C/ON
product: CCOC(=S)CON
barrier: 66 ± 2 kcal/mol
reaction energy: -17 ± 1 kcal/mol

reactant: C=C[C@@]1([O-])N=[NH+][C@@H](C)N1
product: C=CC(O)(N=N)/N=C/C
barrier: 37 ± 1 kcal/mol
reaction energy: -16 ± 1 kcal/mol

reactant: C=C[C@@]1([O-])N=[NH+][C@@H](C)N1
product: C=C[C@@]1(O)N=N[C@@H](C)N1
barrier: 50 ± 1 kcal/mol
reaction energy: -34 ± 1 kcal/mol

reactant: CC1=NC1N=O
product: Cc1ncno1
barrier: 28 ± 1 kcal/mol
reaction energy: -70 ± 1 kcal/mol

reactant: CC1=NC1N=O
product: C=C=N/C=N/O
barrier: 55 ± 1 kcal/mol
reaction energy: -18 ± 1 kcal/mol

reactant: CC1=NC1N=O
product: CC1=NC/1=N/O
barrier: 62 ± 1 kcal/mol
reaction energy: -2 ± 1 kcal/mol

reactant: NC(N)/C(Cl)=N\O
product: N.N/C=C(\Cl)N=O
barrier: 33 ± 1 kcal/mol
reaction energy: 16 ± 1 kcal/mol

reactant: NC(N)/C(Cl)=N\O
product: N.N=C/C(Cl)=N\O
barrier: 58 ± 1 kcal/mol
reaction energy: 13 ± 1 kcal/mol

reactant: NC(N)/C(Cl)=N\O
product: NC(N)=C(Cl)N=O.[H][H]
barrier: 58 ± 1 kcal/mol
reaction energy: 25 ± 1 kcal/mol

reactant: NC(N)/C(Cl)=N\O
product: NC(N)/C(O)=N\Cl
barrier: 62 ± 1 kcal/mol
reaction energy: -16 ± 1 kcal/mol

reactant: NC(N)/C(Cl)=N\O
product: NC(N)C(Cl)N=O
barrier: 76 ± 1 kcal/mol
reaction energy: 15 ± 1 kcal/mol